Calculated reaction energies (gas phase, electronic energies; relative to separate molecules; products apart, ions in contact; closed-shell steps only; machine-learned potential)

From BO.CN
1. NCBO.[H][H]; reaction energy 3.3 ± 0.3 kcal/mol
2. NC[BH2-][OH2+]; reaction energy 11.8 ± 0.3 kcal/mol

---

From COCCN.N
1. CN.NCCO; reaction energy -0.4 ± 0.4 kcal/mol
2. CO.NCCN; reaction energy 2.1 ± 0.4 kcal/mol

---

From BrC1CC=CS1.N=C=C(N)O
1. N=C(C(N)=O)[C@@H]1CC[C@H](Br)S1; reaction energy -73.5 ± 0.8 kcal/mol
2. [NH-]/C(=C(/N)O)[C@@H]1C=[S+][C@H](Br)C1; reaction energy 0.9 ± 2.1 kcal/mol
3. N=C(C(N)=O)[C@@H]1CS[C@H](Br)C1; reaction energy -69.6 ± 0.8 kcal/mol
4. N=C(O)C(=N)[C@@H]1CC[C@H](Br)S1; reaction energy -57.7 ± 0.8 kcal/mol
5. N=C(C(N)=O)[S+]1[CH-]CCC1Br; reaction energy -3.8 ± 0.8 kcal/mol
6. N=C=C(N)O[C@@H]1CS[C@@H](Br)C1; reaction energy -15.2 ± 0.8 kcal/mol

---

From CN(C)/C=C/C=O.Cl
1. CN(C)C(Cl)CC=O; reaction energy -10.1 ± 0.6 kcal/mol
2. CN(C)/C=C/C(O)Cl; reaction energy -2.6 ± 0.6 kcal/mol
3. C[N+](C)=CC=C=O.[Cl-].[H][H]; reaction energy 33.4 ± 0.6 kcal/mol

---

From CCO.NCCO
1. CC.NC[C]O.O; reaction energy 47.8 ± 0.5 kcal/mol

---

From CC(=O)/[NH+]=C/C1CC1
1. CC1=[NH+]C(C2CC2)O1; reaction energy 13.8 ± 0.6 kcal/mol
2. CC(=[OH+])/N=C/C1CC1; reaction energy 8.3 ± 0.6 kcal/mol
3. C/C=C/C=[NH+]/C(C)=O; reaction energy -14.1 ± 0.6 kcal/mol
4. C=C/C=C\[NH2+]C(C)=O; reaction energy 10.2 ± 0.6 kcal/mol